Computed barriers and reaction energies (gas phase, no zero-point energy; relative to separate molecules; products apart, ions in contact; ±0.6 kcal/mol)

reactant: CP(C)CO[CH2:2][O:1]C.[ClH:3]
product: CP(C)CO[CH2:2][Cl:3].C[OH:1]
bonds: broken O1–C2, Cl3–H4; formed O1–H4, C2–Cl3
barrier: 37 kcal/mol
reaction energy: 3 kcal/mol

reactant: CO[CH2:1]OCP(C)C.[ClH:2]
product: CO[CH:1](OCP(C)C)[Cl:2].[H:3][H:4]
bonds: broken C1–H3, Cl2–H4; formed C1–Cl2, H3–H4
barrier: 49 kcal/mol
reaction energy: 16 kcal/mol

reactant: CP(C)COC[O:2][CH3:1].[ClH:3]
product: CP(C)COC[OH:2].[CH3:1][Cl:3]
bonds: broken C1–O2, Cl3–H4; formed C1–Cl3, O2–H4
barrier: 57 kcal/mol
reaction energy: -5 kcal/mol

* * *

reactant: C=CCC[O:1][CH2:2]OC.[ClH:3]
product: C=CCC[OH:1].CO[CH2:2][Cl:3]
bonds: broken O1–C2, Cl3–H4; formed O1–H4, C2–Cl3
barrier: 31 kcal/mol
reaction energy: -2 kcal/mol

reactant: COCOCC[CH:1]=[CH2:2].[ClH:3]
product: COCOCC[CH:1]([CH3:2])[Cl:3]
bonds: broken Cl3–H4; formed C1–Cl3, C2–H4
barrier: 38 kcal/mol
reaction energy: -23 kcal/mol

reactant: COCOCC[CH:1]=[CH2:2].[ClH:3]
product: COCOCC[CH2:1][CH2:2][Cl:3]
bonds: broken Cl3–H4; formed C1–H4, C2–Cl3
barrier: 41 kcal/mol
reaction energy: -20 kcal/mol

* * *

reactant: COCOC[C:1](OC)=[O:2].[ClH:3]
product: COCOC[C:1](OC)([OH:2])[Cl:3]
bonds: broken Cl3–H4; formed C1–Cl3, O2–H4
barrier: 25 kcal/mol
reaction energy: 7 kcal/mol

reactant: COCOC[C:1](=O)[O:2]C.[ClH:3]
product: COCOC[C:1](=O)[Cl:3].C[OH:2]
bonds: broken C1–O2, Cl3–H4; formed C1–Cl3, O2–H4
barrier: 32 kcal/mol
reaction energy: 15 kcal/mol

reactant: COC(=O)COC[O:1][CH3:2].[ClH:3]
product: COC(=O)COC[OH:1].[CH3:2][Cl:3]
bonds: broken O1–C2, Cl3–H4; formed O1–H4, C2–Cl3
barrier: 61 kcal/mol
reaction energy: -4 kcal/mol

reactant: COCO[CH2:1][C:2](=O)OC.[ClH:3]
product: COCO[CH3:1].CO[C:2](=O)[Cl:3]
bonds: broken C1–C2, Cl3–H4; formed C1–H4, C2–Cl3
barrier: 71 kcal/mol
reaction energy: 8 kcal/mol

* * *

reactant: COC[O:1][CH2:2][OH:3].[ClH:4]
product: COC[OH:1].[CH2:2]=[O:3].[ClH:4]
bonds: broken O1–C2, O3–H5, Cl4–H6; formed O1–H6, H5–Cl4
barrier: 17 kcal/mol
reaction energy: 17 kcal/mol

reactant: COCO[CH2:1][OH:2].[ClH:3]
product: COCO[CH2:1][Cl:3].[OH2:2]
bonds: broken C1–O2, Cl3–H4; formed C1–Cl3, O2–H4
barrier: 31 kcal/mol
reaction energy: -2 kcal/mol

reactant: CO[CH2:1][O:2]CO.[ClH:3]
product: CO[CH2:1][Cl:3].OC[OH:2]
bonds: broken C1–O2, Cl3–H4; formed C1–Cl3, O2–H4
barrier: 33 kcal/mol
reaction energy: 1 kcal/mol

* * *

reactant: C[O:1][CH2:2]OCCN.[ClH:3]
product: C[OH:1].NCCO[CH2:2][Cl:3]
bonds: broken O1–C2, Cl3–H4; formed O1–H4, C2–Cl3
barrier: 36 kcal/mol
reaction energy: 2 kcal/mol

reactant: COC[O:1][CH2:2]CN.[ClH:3]
product: COC[OH:1].NC[CH2:2][Cl:3]
bonds: broken O1–C2, Cl3–H4; formed O1–H4, C2–Cl3
barrier: 51 kcal/mol
reaction energy: -3 kcal/mol

reactant: NCCOC[O:2][CH3:1].[ClH:3]
product: NCCOC[OH:2].[CH3:1][Cl:3]
bonds: broken C1–O2, Cl3–H4; formed C1–Cl3, O2–H4
barrier: 59 kcal/mol
reaction energy: -1 kcal/mol

reactant: COCOC[CH2:1][NH2:2].[ClH:3]
product: COCOC[CH2:1][Cl:3].[NH3:2]
bonds: broken C1–N2, Cl3–H4; formed C1–Cl3, N2–H4
barrier: 61 kcal/mol
reaction energy: -3 kcal/mol

* * *

reactant: COCOC[CH:1]=[CH2:2].[ClH:3]
product: COCOC[CH:1]([CH3:2])[Cl:3]
bonds: broken Cl3–H4; formed C1–Cl3, C2–H4
barrier: 41 kcal/mol
reaction energy: -20 kcal/mol

reactant: COCOC[CH:1]=[CH2:2].[ClH:3]
product: COCOC[CH2:1][CH2:2][Cl:3]
bonds: broken Cl3–H4; formed C1–H4, C2–Cl3
barrier: 45 kcal/mol
reaction energy: -18 kcal/mol

* * *

reactant: CO[CH2:1][O:2]C.[ClH:3]
product: CO[CH2:1][Cl:3].C[OH:2]
bonds: broken C1–O2, Cl3–H4; formed C1–Cl3, O2–H4
barrier: 34 kcal/mol
reaction energy: 2 kcal/mol

reactant: CO[CH2:1]OC.[ClH:2]
product: CO[CH:1](OC)[Cl:2].[H:3][H:4]
bonds: broken C1–H3, Cl2–H4; formed C1–Cl2, H3–H4
barrier: 52 kcal/mol
reaction energy: 14 kcal/mol

reactant: COC[O:2][CH3:1].[ClH:3]
product: COC[OH:2].[CH3:1][Cl:3]
bonds: broken C1–O2, Cl3–H4; formed C1–Cl3, O2–H4
barrier: 58 kcal/mol
reaction energy: -4 kcal/mol

reactant: COCO[CH3:1].[ClH:2]
product: COCO[CH2:1][Cl:2].[H:3][H:4]
bonds: broken C1–H3, Cl2–H4; formed C1–Cl2, H3–H4
barrier: 69 kcal/mol
reaction energy: 15 kcal/mol

* * *

reactant: COC[O:1][CH2:2]N.[ClH:3]
product: COC[OH:1].[Cl-:3].[NH2+]=[CH2:2]
bonds: broken O1–C2, Cl3–H4; formed O1–H4
barrier: 8 kcal/mol
reaction energy: 2 kcal/mol

reactant: C[O:1][CH2:2]OCN.[ClH:3]
product: C[OH:1].NCO[CH2:2][Cl:3]
bonds: broken O1–C2, Cl3–H4; formed O1–H4, C2–Cl3
barrier: 31 kcal/mol
reaction energy: 3 kcal/mol

reactant: CO[CH2:1][O:2]CN.[ClH:3]
product: CO[CH2:1][Cl:3].NC[OH:2]
bonds: broken C1–O2, Cl3–H4; formed C1–Cl3, O2–H4
barrier: 36 kcal/mol
reaction energy: 1 kcal/mol

reactant: NCOC[O:1][CH3:2].[ClH:3]
product: NCOC[OH:1].[CH3:2][Cl:3]
bonds: broken O1–C2, Cl3–H4; formed O1–H4, C2–Cl3
barrier: 62 kcal/mol
reaction energy: -4 kcal/mol

* * *

reactant: C[O:1][CH2:2]OC[SiH3].[ClH:3]
product: C[OH:1].[SiH3]CO[CH2:2][Cl:3]
bonds: broken O1–C2, Cl3–H4; formed O1–H4, C2–Cl3
barrier: 33 kcal/mol
reaction energy: 2 kcal/mol

reactant: COCOC[SiH3:1].[ClH:2]
product: COCOC[SiH2:1][Cl:2].[H:3][H:4]
bonds: broken Si1–H3, Cl2–H4; formed Si1–Cl2, H3–H4
barrier: 43 kcal/mol
reaction energy: -20 kcal/mol

reactant: COC[O:1][CH2:2][SiH3].[ClH:3]
product: COC[OH:1].[SiH3][CH2:2][Cl:3]
bonds: broken O1–C2, Cl3–H4; formed O1–H4, C2–Cl3
barrier: 53 kcal/mol
reaction energy: -6 kcal/mol

reactant: [ClH:3].[SiH3]COC[O:2][CH3:1]
product: [CH3:1][Cl:3].[SiH3]COC[OH:2]
bonds: broken C1–O2, Cl3–H4; formed C1–Cl3, O2–H4
barrier: 60 kcal/mol
reaction energy: -4 kcal/mol

* * *

reactant: COCOC[C:1](C)=[O:2].[ClH:3]
product: COCOC[C:1](C)([OH:2])[Cl:3]
bonds: broken Cl3–H4; formed C1–Cl3, O2–H4
barrier: 24 kcal/mol
reaction energy: -9 kcal/mol

reactant: COC[O:1][CH2:2]C(C)=O.[ClH:3]
product: CC(=O)[CH2:2][Cl:3].COC[OH:1]
bonds: broken O1–C2, Cl3–H4; formed O1–H4, C2–Cl3
barrier: 58 kcal/mol
reaction energy: -2 kcal/mol

reactant: COCO[CH2:1][C:2](C)=O.[ClH:3]
product: COCO[CH3:1].C[C:2](=O)[Cl:3]
bonds: broken C1–C2, Cl3–H4; formed C1–H4, C2–Cl3
barrier: 89 kcal/mol
reaction energy: -1 kcal/mol

* * *

reactant: COCOC[CH2:1]C#[N:2].[CH:3]#[N:4]
product: COCOC[CH:1]=C=[N:2][CH:3]=[NH:4]
bonds: broken C1–H5; formed N2–C3, H5–N4
barrier: 47 kcal/mol
reaction energy: 22 kcal/mol

reactant: COCOCC[C:1]#[N:2].[CH:3]#[N:4]
product: COCOCC[C:1](=[NH:2])[N+:4]#[C-:3]
bonds: broken C3–H5; formed C1–N4, N2–H5
barrier: 62 kcal/mol
reaction energy: 12 kcal/mol

reactant: COCOC[CH2:1]C#N.[CH:2]#[N:3]
product: COCOC[CH:1](C#N)[CH:2]=[NH:3]
bonds: broken C1–H4; formed C1–C2, H4–N3
barrier: 98 kcal/mol
reaction energy: -3 kcal/mol

* * *

reactant: COCOCCC(=[O:1])[OH:2].[CH:3]#[N:4]
product: COCOCCC([O:1][CH:3]=[NH:4])=[O:2]
bonds: broken O2–H5; formed O1–C3, H5–N4
barrier: 24 kcal/mol
reaction energy: -4 kcal/mol

reactant: COCOC[CH2:1]C(O)=[O:2].[CH:3]#[N:4]
product: COCOC/[CH:1]=C(/O)[O:2][CH:3]=[NH:4]
bonds: broken C1–H5; formed O2–C3, H5–N4
barrier: 50 kcal/mol
reaction energy: 15 kcal/mol

reactant: C[O:1][CH2:2]OCCC(=O)O.N#[CH:3]
product: C[OH:1].N#[C:3][CH2:2]OCCC(=O)O
bonds: broken O1–C2, C3–H4; formed O1–H4, C2–C3
barrier: 55 kcal/mol
reaction energy: -6 kcal/mol

reactant: COCOC[CH2:1]C(O)=[O:2].[CH:3]#[N:4]
product: COCOC/[CH:1]=C(/O)[O:2][N:4]=[CH2:3]
bonds: broken C1–H5; formed O2–N4, H5–C3
barrier: 73 kcal/mol
reaction energy: 55 kcal/mol